Calculated relative energies of isomers, kJ/mol (electronic energies, gas phase; best shapes found; from a machine-learned potential)

NC(/C=C/O)=C1\NCC1F < NC1=C[C@@H](O)[C@]12NC[C@H]2F < N/C(=C/CO)C1=C(F)CN1 < [NH-]/C(=C\CO)C1=[NH+]CC1F
0, 27 ± 3, 44 ± 3, 159 ± 9

C/N=C(\C)C(C)(OC)C(=O)Cl < CO/C(C(=O)Cl)=C(/C)N(C)C < C=C(/C(OC)=C(\O)Cl)N(C)C < COC(=C=O)C(C)(Cl)N(C)C < CO/C(=C(/O)Cl)C1(C)CN1C < C=[N+](C)C(C)/C(OC)=C(\[O-])Cl
0, 37 ± 3, 107 ± 3, 109 ± 3, 158 ± 3, 170 ± 3

N=C1C=CCC1(N)S < NC1=C(S)C(N)C=C1 < NC1=C(N)C(S)C=C1 < N[C@@]12C=CC[C@]1(N)S2 < NC1(N)C=CC=C1S < NC1=CC=CC1(N)S < N[C@@]12CC=C[C@]1(S)N2 < NC1=CC=CC1([NH3+])[S-]
0, 5 ± 2, 7 ± 2, 13 ± 2, 17 ± 2, 18 ± 2, 73 ± 2, 79 ± 2

BO/C(C)=C(/F)CC < BOC(=C)C(F)CC < BO[C@@]1(C)[C@H](C)[C@@H]1F
0, 2 ± 2, 48 ± 2

CSCC(=O)C(=O)S < CSCC(=O)C(O)=S < CS/C=C(/O)C(O)=S < CS/C=C(/O)C(=O)S < CSCC1(O)SC1=O
0, 12 ± 2, 26 ± 2, 28 ± 2, 71 ± 2

C=C=C[C@@H](C)[C@](C)(F)CC < C#C[C@@H](CC)[C@](C)(F)CC < C#C[C@@H](C)[C@](C)(F)C(C)C
0, 2 ± 3, 10 ± 3

C/C(Br)=N\C=S < CC1=NC(Br)S1 < CC1(Br)N=CS1 < [C-]#[N+]C(C)(S)Br
0, 3 ± 2, 16 ± 2, 55 ± 2

C=NOC(CN)NC=O < C=NO[C@@H]1NCO[C@@H]1N < C1NOCN2CNOC12 < C=NOC1CNOCN1 < C=NOC(CNO)N=C < C=NOC(C[NH2+][O-])N=C
0, 51 ± 3, 199 ± 3, 200 ± 3, 246 ± 3, 329 ± 3

CC1=CNC(=O)C1C < CC1=CN=C(O)C1C < CC1=C(O)N=CC1C < CC1(C)C=NC(O)=C1 < CC1=C(C)C(O)N=C1 ≈ CC1=CC(C)(O)N=C1
0, 50 ± 2, 75 ± 2, 82 ± 2, 86 ± 2, 86 ± 2

c1ccc(C2CN=NN2)cc1 < c1ccc(C2CN=[NH+][N-]2)cc1 < C1=CC[C@@H]2C(=C1)[C@H]1CN2N=N1
0, 70 ± 3, 172 ± 3